Loss of nitrogen, calculated (gas phase, no zero-point energy; closed-shell steps only)

(barrier; eV)
C/C=C(\CS)C(C)N=N → C/C=C(/CC)CS.N#N: 0.56 ± 0.03
C/C(N=N)=C(\N)CO → C/C=C(\N)CO.N#N: 3.26 ± 0.09
C/C=C(\CS)C(C)N=N → C/C=C(\CC)CS.N#N: 0.64 ± 0.03
N=NC/C(N)=C1\CC1O → C=C(N)[C@@H]1C[C@@H]1O.N#N: 0.50 ± 0.03